Computed reactions and barriers (gas phase, electronic energies; products apart; ±1 kcal/mol)

reactant: NCC[C:1](c1ccc(N)cc1)([OH:2])[OH:3]
product: NCC[C:1](c1ccc(N)cc1)=[O:3].[OH2:2]
bonds: broken C1–O2, O3–H4; formed O2–H4
barrier: 45.4 kcal/mol
reaction energy: 4.2 kcal/mol

reactant: NC[CH2:3][C:1](O)(c1ccc(N)cc1)[OH:2]
product: NC[CH3:3].Nc1ccc([C:1](O)=[O:2])cc1
bonds: broken C1–C3, O2–H4; formed C3–H4
barrier: 81.0 kcal/mol
reaction energy: -3.3 kcal/mol

---

reactant: CC(=O)OC[C:1](c1ccc(F)cc1)([OH:2])[OH:3]
product: CC(=O)OC[C:1](c1ccc(F)cc1)=[O:3].[OH2:2]
bonds: broken C1–O2, O3–H4; formed O2–H4
barrier: 47.7 kcal/mol
reaction energy: 8.5 kcal/mol

reactant: CC(=O)O[CH2:3][C:1](O)(c1ccc(F)cc1)[OH:2]
product: CC(=O)O/[CH:3]=[C:1](\O)c1ccc(F)cc1.[OH2:2]
bonds: broken C1–O2, C3–H4; formed O2–H4
barrier: 76.1 kcal/mol
reaction energy: 19.8 kcal/mol